Computed reactant, transition state and product (gas phase, no zero-point energy; ±2 kJ/mol)

[SiH3]CO/C=C/Cl → ClC1COC[SiH2]1

Reactant (Å):
C 1.34 -0.94 0.76
C 1.64 0.18 0.10
O 0.90 0.78 -0.85
C -0.38 0.20 -1.15
Cl 2.43 -1.57 1.95
Si -1.72 0.55 0.14
H 0.44 -1.53 0.63
H 2.56 0.71 0.29
H -0.68 0.68 -2.08
H -0.27 -0.87 -1.36
H -1.66 -0.37 1.30
H -1.58 1.94 0.61
H -3.01 0.36 -0.54

Transition state (Å), 220 kJ/mol above it:
C 0.67 -0.81 0.57
C 1.22 0.42 0.04
O 0.87 0.76 -1.18
C -0.47 0.29 -1.42
Cl 1.29 -1.19 2.16
Si -1.10 0.08 0.48
H 0.76 -1.67 -0.10
H 2.06 0.94 0.46
H -0.93 0.98 -2.12
H -0.46 -0.72 -1.84
H -1.28 0.10 1.96
H -0.18 1.39 0.67
H -2.46 -0.44 0.09

Product (Å), at -91 kJ/mol:
C 0.56 -0.74 0.76
C 1.29 0.36 -0.02
O 0.71 0.45 -1.30
C -0.70 0.71 -1.16
Cl 0.83 -0.58 2.52
Si -1.23 -0.49 0.20
H 0.94 -1.72 0.48
H 2.35 0.13 -0.16
H -0.86 1.76 -0.88
H -1.16 0.55 -2.13
H -2.08 0.10 1.25
H 1.20 1.30 0.53
H -1.85 -1.73 -0.31

Changing bonds at start, saddle and product (Å; atoms numbered as listed): Si6–H12 1.47, 1.61, 3.04; C1–Si6 3.45, 1.98, 1.89; C2–H12 3.70, 1.81, 1.10


C/C(N)=C(\C)SC(C)C → C=CC.CC(=S)C(C)N (loss of propene)

Reactant (Å):
C -0.94 2.77 -0.57
C -0.36 1.47 -1.03
N 0.54 1.62 -2.07
C -0.76 0.27 -0.55
C -1.86 0.10 0.46
S -0.05 -1.19 -1.26
C 1.00 -1.87 0.07
C 1.90 -0.81 0.69
C 0.20 -2.62 1.13
H -1.48 2.68 0.37
H -0.14 3.50 -0.43
H -1.62 3.17 -1.33
H 1.12 2.44 -2.01
H 1.06 0.78 -2.29
H -2.40 -0.83 0.27
H -2.58 0.91 0.42
H -1.48 0.05 1.48
H 1.61 -2.59 -0.48
H 1.30 -0.04 1.17
H 2.52 -0.34 -0.07
H 2.55 -1.26 1.44
H -0.40 -1.94 1.73
H 0.87 -3.15 1.80
H -0.47 -3.35 0.67

Transition state (Å), 205 kJ/mol above it:
C -0.56 2.46 -0.14
C -0.22 1.16 -0.83
N 0.55 1.34 -2.00
C -1.09 0.04 -0.76
C -2.15 0.02 0.31
S -0.64 -1.37 -1.52
C 1.31 -1.64 0.17
C 1.62 -0.34 0.57
C 0.64 -2.60 1.11
H -0.97 2.29 0.85
H 0.33 3.07 -0.04
H -1.29 3.01 -0.73
H 1.40 1.86 -1.83
H 0.75 0.46 -2.45
H -2.72 -0.91 0.25
H -2.84 0.86 0.20
H -1.70 0.08 1.30
H 1.83 -2.05 -0.68
H 0.58 0.48 0.04
H 2.44 0.17 0.07
H 1.46 -0.08 1.61
H -0.08 -2.08 1.75
H 1.39 -3.07 1.76
H 0.11 -3.39 0.58

Product (Å), at 101 kJ/mol:
C -1.05 2.51 -0.69
C -0.19 1.26 -0.90
N 0.55 1.40 -2.14
C -1.03 0.00 -0.86
C -1.94 -0.11 0.33
S -0.92 -1.17 -1.97
C 1.64 -1.77 0.68
C 2.20 -0.66 1.16
C 0.61 -2.58 1.39
H -1.53 2.52 0.28
H -0.41 3.40 -0.76
H -1.80 2.58 -1.47
H 1.33 2.03 -2.01
H 0.90 0.50 -2.44
H -2.31 -1.13 0.43
H -2.79 0.56 0.20
H -1.43 0.19 1.24
H 1.94 -2.12 -0.30
H 0.47 1.15 -0.02
H 2.95 -0.12 0.60
H 1.94 -0.28 2.14
H 0.33 -2.12 2.34
H 0.98 -3.58 1.60
H -0.29 -2.69 0.78

Changing bonds at start, saddle and product (Å; atoms numbered as listed): S6–C7 1.83, 2.60, 3.73; C8–H19 1.09, 1.42, 2.78; C2–H19 3.14, 1.36, 1.10


C=C1CC(CCl)=C1C → C=C=C(C)C(=C)CCl (ring opening)

Reactant (Å):
C -2.11 -1.33 0.63
C -1.06 -0.52 0.52
C -0.45 0.59 1.39
C 0.56 0.69 0.25
C 1.73 1.55 0.06
Cl 2.97 1.24 1.34
C -0.01 -0.30 -0.48
C 0.29 -0.95 -1.78
H -2.34 -2.05 -0.14
H -2.76 -1.29 1.49
H -0.05 0.25 2.34
H -1.09 1.46 1.54
H 2.22 1.37 -0.90
H 1.48 2.61 0.14
H 0.47 -2.02 -1.64
H -0.56 -0.86 -2.46
H 1.16 -0.52 -2.26

Transition state (Å), 178 kJ/mol above it:
C -2.49 -0.97 0.13
C -1.21 -0.69 0.24
C -0.29 0.74 1.56
C 0.48 0.64 0.38
C 1.42 1.67 -0.12
Cl 3.06 1.47 0.61
C 0.05 -0.51 -0.29
C 0.79 -1.38 -1.26
H -2.94 -1.09 -0.85
H -3.13 -1.06 0.99
H -0.30 -0.09 2.25
H -0.58 1.70 1.97
H 1.56 1.62 -1.20
H 1.09 2.67 0.16
H 0.99 -2.35 -0.82
H 0.21 -1.54 -2.17
H 1.74 -0.93 -1.52

Product (Å), at 41 kJ/mol:
C -2.57 -1.27 -0.40
C -1.33 -0.88 -0.31
C -0.34 1.05 1.68
C 0.29 0.72 0.54
C 1.37 1.61 0.01
Cl 3.01 0.99 0.43
C -0.07 -0.49 -0.25
C 1.00 -1.25 -0.98
H -3.21 -0.91 -1.19
H -3.00 -1.95 0.33
H -1.12 0.42 2.09
H -0.08 1.95 2.21
H 1.34 1.69 -1.07
H 1.30 2.59 0.45
H 1.74 -1.64 -0.28
H 0.57 -2.08 -1.54
H 1.54 -0.61 -1.68

Changing bonds at start, saddle and product (Å; atoms numbered as listed): C2–C3 1.53, 2.14, 2.93